Ring opening, calculated (gas phase, electronic energies; machine-learned potential)

(barrier, reaction energy; kJ/mol)
[SiH3]C1CN1>>[CH2-]/[NH+]=C\[SiH3]  186 ± 1  62 ± 1
NC1=CCC1(N)O>>C=C/C(N)=C(\N)O  149 ± 2  -52 ± 2
c1csc(C2CN2)c1>>[CH2-]/[NH+]=C/c1cccs1  161 ± 2  66 ± 2
N=NC1[B-]23CC[N+]12C3N>>N=NC1N2CC[B-]12C=[NH2+]  36 ± 3  -9 ± 3
c1coc(C2CN2)c1>>[CH2-]/[NH+]=C\c1ccco1  192 ± 3  62 ± 3
CC(C)C1CN1>>[CH2-]/[NH+]=C/C(C)C  203 ± 2  105 ± 2
ClCC1CN1>>[CH2-]/[NH+]=C/CCl  203 ± 2  85 ± 2
c1cc(C2CN2)ccn1>>C=[NH+][CH-]c1ccncc1  168 ± 3  63 ± 3
OCCC1CN1>>C=[NH+][CH-]CCO  210 ± 2  96 ± 2
O=C(O)CC1CN1>>[CH2-]/[NH+]=C\CC(=O)O  216 ± 2  88 ± 2